Calculated reactions, lowest barriers found (gas phase, electronic energies; products apart; from a machine-learned potential)

Reactions of C#CC(Cl)CN
  C=C=CCl.C=N   ΔE = 24.6 ± 0.4 kcal/mol; activation energy 51.7 ± 0.4 kcal/mol
  C#C/C=C/N.Cl   ΔE = 8.8 ± 0.4 kcal/mol; activation energy 59.5 ± 0.4 kcal/mol
  NCC=C=CCl   ΔE = 1.3 ± 0.4 kcal/mol; activation energy 60.0 ± 0.4 kcal/mol
  NCC1C=C1Cl   ΔE = 20.8 ± 0.4 kcal/mol; activation energy 71.0 ± 2.0 kcal/mol
  C#CCCl.C=N   ΔE = 25.5 ± 0.4 kcal/mol; activation energy 75.0 ± 0.4 kcal/mol